Computed reactions, easiest found (gas phase, electronic energies; relative to separate molecules; ±0.6 kcal/mol)

Reactions of C=P(C)(C)C.O=C=O
- CP1(C)(C)CC(=O)O1: Ea = -1.0 kcal/mol   ΔE = -13.3 kcal/mol  ([2+2] cycloaddition)